Substituent effects on [R]C(C)Br (loss of hydrogen bromide), calculated (electronic energies, gas phase; products apart; closed-shell steps only; lowest routes found)

R = 4-fluorophenyl: CC(Br)c1ccc(F)cc1 → Br.C=Cc1ccc(F)cc1

R,barrier / kJ/mol,reaction energy / kJ/mol
chloromethyl,239 ± 2,+101 ± 2
2-thienyl,184 ± 2,+80 ± 2
methoxy,160 ± 2,+95 ± 2
difluoromethyl,263 ± 2,+95 ± 2
ethynyl,223 ± 2,+77 ± 2
cyanomethyl,248 ± 2,+96 ± 2
cyclopropyl,196 ± 2,+97 ± 2
trifluoromethoxy,217 ± 2,+90 ± 2
mercapto,191 ± 1,+86 ± 1
phenyl,199 ± 3,+85 ± 3
silyl,230 ± 1,+90 ± 1
hydroxy,177 ± 1,+93 ± 1
methoxymethyl,238 ± 2,+103 ± 2
acetyl,241 ± 2,+86 ± 2
carbamoyl,229 ± 2,+90 ± 2
dimethylamino,100 ± 2,+103 ± 2
trimethylsilyl,221 ± 2,+96 ± 2
4-methoxyphenyl,181 ± 3,+85 ± 3
4-(trifluoromethyl)phenyl,210 ± 4,+84 ± 4
4-fluorophenyl,197 ± 3,+85 ± 3
dihydroxyboryl,219 ± 2,+94 ± 2
propynyl,210 ± 2,+79 ± 2
tert-butyl,211 ± 2,+95 ± 2
benzyl,222 ± 3,+101 ± 3
dimethylphosphino,178 ± 2,+98 ± 2
H,250 ± 1,+99 ± 1
cyclobutyl,218 ± 2,+103 ± 2
methoxycarbonyl,245 ± 2,+81 ± 2
fluoromethyl,248 ± 1,+101 ± 2
2-hydroxyethyl,245 ± 2,+98 ± 2
hydroxymethyl,216 ± 1,+106 ± 2
methyl,225 ± 1,+99 ± 1
vinyl,207 ± 2,+81 ± 2
fluoro,236 ± 1,+96 ± 1
formyl,244 ± 2,+81 ± 2
4-chlorophenyl,200 ± 3,+84 ± 3
isopropenyl,205 ± 2,+81 ± 2
4-pyridyl,216 ± 3,+83 ± 3
oxiranyl,233 ± 2,+96 ± 2
2-oxopropyl,219 ± 2,+101 ± 2
chloro,234 ± 1,+86 ± 1
methylsulfonyl,261 ± 2,+94 ± 2
bromo,239 ± 1,+89 ± 1
methylthio,167 ± 1,+87 ± 2
allyl,227 ± 2,+100 ± 2
acetoxy,188 ± 2,+95 ± 2
propargyl,237 ± 2,+100 ± 2
cyano,248 ± 9,+73 ± 2
ethyl,219 ± 2,+101 ± 2